Calculated reaction path (gas phase, no zero-point energy; from a machine-learned potential, ±0.3 kcal/mol)

C[C@@H]1CC=CO[C@H]1C → C/C=C/C.C=CC=O (retro-[4+2] cycloaddition)

20
reactant, positions in Å
C 0.226 -0.115 1.988
C 0.160 -0.439 0.503
C 1.558 -0.476 -0.108
C 1.475 -0.479 -1.604
C 0.338 -0.195 -2.240
O -0.820 0.186 -1.640
C -0.688 0.569 -0.265
C -2.098 0.720 0.254
H 0.541 0.919 2.140
H 0.955 -0.759 2.481
H -0.733 -0.255 2.484
H -0.309 -1.419 0.361
H 2.086 -1.366 0.242
H 2.135 0.382 0.249
H 2.336 -0.749 -2.198
H 0.229 -0.249 -3.313
H -0.172 1.539 -0.246
H -2.585 -0.255 0.306
H -2.672 1.356 -0.416
H -2.103 1.168 1.245

20
transition state, 54.0 kcal/mol above the reactant
C 0.674 0.504 2.208
C -0.042 -0.147 1.050
C 1.424 -0.504 -0.160
C 1.030 -0.798 -1.473
C 0.374 0.242 -2.155
O 0.131 1.324 -1.573
C -0.984 0.590 0.333
C -2.004 -0.121 -0.470
H 0.953 1.526 1.953
H 1.582 -0.037 2.475
H 0.035 0.538 3.091
H -0.310 -1.190 1.197
H 1.930 -1.276 0.407
H 1.810 0.497 -0.014
H 1.060 -1.798 -1.882
H -0.023 0.065 -3.163
H -1.034 1.663 0.445
H -1.486 -0.833 -1.132
H -2.601 0.553 -1.079
H -2.659 -0.716 0.167

20
product, 31.5 kcal/mol relative to the reactant
C 0.357 0.583 2.634
C -0.564 -0.089 1.664
C 1.911 -0.581 -0.683
C 1.325 -0.806 -1.862
C 0.574 0.260 -2.559
O 0.446 1.388 -2.134
C -1.156 0.530 0.643
C -2.053 -0.149 -0.355
H 0.427 1.649 2.422
H 1.361 0.158 2.583
H 0.014 0.460 3.662
H -0.736 -1.153 1.807
H 2.447 -1.360 -0.160
H 1.849 0.397 -0.229
H 1.363 -1.776 -2.340
H 0.109 -0.027 -3.515
H -0.965 1.588 0.499
H -1.523 -0.947 -0.877
H -2.408 0.556 -1.103
H -2.923 -0.595 0.126

Bond lengths, start to saddle to product (Å; atoms in order): C2–C3 1.53, 1.93, 3.45; O6–C7 1.43, 2.33, 3.32